Lowest calculated barriers found (gas phase, no zero-point energy; reactants and products apart; closed-shell steps only; ±0.03 eV)

C=C[C@@](C)(O)[C@H](F)CC
* C=CC(=C)C(F)CC.O, barrier 3.19 eV; energy change 0.58 eV  (loss of water)
* C=C/C(C)=C(/F)CC.O, barrier 3.20 eV; energy change 0.44 eV  (loss of water)

CC/C(N)=C(/C)Br
* CCC(=N)C(C)Br, barrier 2.67 eV; energy change -0.15 eV  ([1,3] hydrogen shift)
* CC[C@@H]1N[C@@]1(C)Br, barrier 3.30 eV; energy change 0.56 eV

CC1=C(O)C/C1=C/N
* CC(=C=O)/C(C)=C\N, barrier 3.16 eV; energy change -0.57 eV
* CC1=C(O)C=C1CN, barrier 3.48 eV; energy change 1.70 eV  ([1,3] hydrogen shift)
* CC1=C(C=N)CC1O, barrier 3.87 eV; energy change 0.03 eV  ([1,5] hydrogen shift)

CC1C=CCC1.NCC(F)F
* C[C@@H]1CCC[C@@H]1NCC(F)F, barrier 2.58 eV; energy change -0.69 eV  (addition)
* C[C@@H]1CC[C@H]([C@H](F)CN)[C@@H]1F, barrier 3.57 eV; energy change -0.74 eV
* C[C@@H]1CC[C@H](C(F)(F)CN)C1, barrier 3.80 eV; energy change -1.23 eV  (addition)